Calculated start, saddle point and product (gas phase, no zero-point energy; ±0.6 kcal/mol)

C/N=C(/C)C(C)(O)OC → C/N=C(/C)C(C)=O.CO (loss of methanol)

22
reactant, positions in Å
C 0.9 -2.2 -0.4
N 1.6 -0.9 -0.7
C 1.1 0.2 -0.5
C 1.9 1.4 -1.0
C -0.3 0.5 0.1
C -1.4 0.3 -0.9
O -0.4 1.9 0.5
O -0.4 -0.3 1.2
C -1.7 -0.3 1.9
H -0.2 -2.1 -0.3
H 1.2 -2.9 -1.1
H 1.3 -2.5 0.6
H 2.2 2.0 -0.1
H 2.7 1.1 -1.5
H 1.3 2.1 -1.6
H -1.2 0.9 -1.8
H -1.4 -0.7 -1.2
H -2.3 0.7 -0.5
H 0.3 2.0 1.2
H -2.0 0.7 2.0
H -2.4 -0.9 1.3
H -1.5 -0.7 2.9

22
transition state, 43.2 kcal/mol above the reactant
C 0.7 -2.0 -0.3
N 1.5 -0.9 -0.8
C 1.1 0.3 -0.7
C 2.0 1.4 -1.2
C -0.2 0.8 -0.1
C -1.4 0.5 -0.9
O -0.1 2.0 0.6
O -0.3 -0.0 1.5
C -1.5 -0.5 1.9
H -0.3 -1.9 -0.2
H 0.9 -2.9 -1.0
H 1.2 -2.4 0.6
H 2.3 2.0 -0.4
H 2.8 1.0 -1.7
H 1.4 2.0 -1.9
H -1.3 1.1 -1.8
H -1.5 -0.5 -1.1
H -2.3 0.9 -0.3
H -0.1 1.2 1.6
H -2.3 0.3 1.8
H -1.8 -1.4 1.3
H -1.4 -0.8 2.9

22
product, 3.3 kcal/mol relative to the reactant
C 1.4 -1.7 -0.6
N 2.0 -0.6 -1.2
C 1.5 0.6 -1.1
C 2.1 1.8 -1.7
C 0.2 0.8 -0.4
C -1.1 0.5 -1.1
O 0.2 1.3 0.8
O -1.4 -0.8 1.9
C -2.5 -0.7 2.8
H 0.6 -1.5 0.1
H 1.1 -2.4 -1.3
H 2.2 -2.2 0.0
H 2.3 2.5 -0.9
H 3.0 1.5 -2.2
H 1.4 2.3 -2.4
H -1.1 1.0 -2.1
H -1.1 -0.6 -1.3
H -2.0 0.7 -0.5
H -1.0 0.1 1.8
H -3.3 -0.2 2.3
H -2.9 -1.7 3.0
H -2.3 -0.3 3.8

Changing bonds at start, saddle and product (Å; atoms numbered as listed): C5–O8 1.41, 1.71, 3.22; O7–H19 0.96, 1.30, 2.01; O8–H19 2.43, 1.17, 0.96


C=NC(F)(CO)CSC → C/N=C(/F)CSC.C=O (loss of formaldehyde)

19
reactant, positions in Å
C -1.9 -0.6 -0.5
N -0.7 -1.0 -0.8
C 0.3 -0.0 -0.6
F 1.5 -0.8 -0.5
C 0.5 0.8 -1.9
O -0.6 1.6 -2.2
C 0.3 0.9 0.6
S -0.3 0.2 2.2
C 0.9 -1.2 2.4
H -2.2 0.4 -0.1
H -2.7 -1.3 -0.7
H 1.4 1.4 -1.7
H 0.8 0.1 -2.7
H -1.2 1.1 -2.6
H 1.3 1.3 0.8
H -0.4 1.7 0.4
H 0.8 -1.6 3.4
H 0.8 -1.9 1.7
H 2.0 -0.8 2.4

19
transition state, 48.1 kcal/mol above the reactant
C -1.9 -0.3 -0.8
N -0.7 -0.9 -0.9
C 0.4 -0.2 -0.5
F 1.5 -0.9 -0.5
C 0.4 0.9 -2.1
O -0.7 1.4 -2.3
C 0.4 0.8 0.6
S -0.2 0.2 2.2
C 1.0 -1.1 2.5
H -2.1 0.4 -0.0
H -2.7 -0.9 -1.2
H 1.2 1.5 -1.6
H 0.8 0.1 -2.8
H -1.6 0.6 -1.7
H 1.4 1.2 0.7
H -0.3 1.6 0.4
H 0.8 -1.5 3.5
H 0.9 -1.9 1.8
H 2.0 -0.7 2.5

19
product, 10.6 kcal/mol relative to the reactant
C -1.8 -0.4 -0.8
N -0.4 -0.8 -0.9
C 0.4 -0.2 -0.1
F 1.7 -0.6 -0.2
C 0.6 0.9 -3.1
O 0.0 1.9 -2.7
C 0.2 0.9 0.9
S -0.4 0.2 2.5
C 0.9 -1.0 2.9
H -2.1 0.1 0.1
H -2.4 -1.3 -1.0
H 1.6 0.6 -2.8
H 0.1 0.2 -3.8
H -2.0 0.3 -1.7
H 1.2 1.4 1.1
H -0.5 1.6 0.6
H 0.6 -1.4 3.8
H 0.9 -1.8 2.1
H 1.8 -0.5 3.0

Changing bonds at start, saddle and product (Å; atoms numbered as listed): C3–C5 1.53, 1.96, 3.22; O6–H14 0.96, 1.28, 2.77; C1–H14 2.74, 1.31, 1.09


CO/C(C=O)=C(/C)CN → C=C(CN)/C(=C\O)OC ([1,5] hydrogen shift)

20
reactant, positions in Å
C -1.1 -2.3 0.5
O -0.1 -1.6 -0.3
C -0.5 -0.3 -0.5
C -1.5 -0.2 -1.6
O -2.2 0.8 -1.9
C 0.1 0.7 0.1
C -0.1 2.1 -0.2
C 1.2 0.4 1.1
N 2.6 0.3 0.5
H -0.8 -3.4 0.5
H -1.2 -1.9 1.5
H -2.1 -2.3 -0.0
H -1.7 -1.1 -2.1
H -0.7 2.6 0.6
H 0.9 2.7 -0.2
H -0.6 2.3 -1.1
H 1.3 1.2 1.9
H 1.0 -0.5 1.6
H 2.8 1.1 0.0
H 2.6 -0.5 -0.2

20
transition state, 32.0 kcal/mol above the reactant
C -1.0 -2.3 0.7
O -0.2 -1.6 -0.3
C -0.6 -0.3 -0.4
C -1.2 0.1 -1.6
O -1.5 1.3 -1.9
C 0.1 0.8 0.3
C -0.4 2.1 0.2
C 1.4 0.5 1.0
N 2.4 -0.1 0.1
H -0.5 -3.3 0.7
H -0.9 -1.8 1.6
H -2.0 -2.4 0.3
H -1.3 -0.7 -2.4
H -1.5 2.3 0.4
H 0.2 2.9 0.5
H -0.9 2.0 -1.1
H 1.8 1.4 1.4
H 1.2 -0.3 1.8
H 2.6 0.5 -0.6
H 2.1 -1.0 -0.3

20
product, 7.7 kcal/mol relative to the reactant
C -1.0 -2.1 0.9
O -0.2 -1.6 -0.3
C -0.5 -0.3 -0.6
C -1.1 -0.0 -1.7
O -1.3 1.2 -2.3
C 0.1 0.7 0.3
C -0.5 1.8 0.7
C 1.5 0.4 0.9
N 2.5 0.0 -0.1
H -0.6 -3.1 1.1
H -0.8 -1.4 1.7
H -2.0 -2.1 0.7
H -1.4 -0.8 -2.4
H -1.6 2.0 0.3
H -0.1 2.6 1.3
H -0.9 1.9 -1.7
H 1.8 1.2 1.4
H 1.4 -0.4 1.6
H 2.5 0.7 -0.8
H 2.2 -0.8 -0.6

Bond lengths, start to saddle to product (Å; atoms in order): C7–H16 1.08, 1.37, 2.37; O5–H16 2.27, 1.26, 0.96